Hydrogen transfer between molecules, calculated reaction energy and barrier (electronic energies, gas phase; relative to separate molecules; products in contact; machine-learned potential)

reaction energy, barrier in kcal/mol
O=C(O)C[SiH3].[CH2-][S+](C)C → C[S+](C)C.O=C([O-])C[SiH3]: -24.4 ± 0.6, -12.4 ± 0.6
FCCS.[CH2-][S+](C)C → C[S+](C)C.FCC[S-]: -13.8 ± 0.6, -1.8 ± 0.6
N=C(S)NCN.[O-]c1nnc[nH+]n1 → N=C([S-])NCN.O=c1n[nH+]cn[nH]1: -0.7 ± 2.3, 8.9 ± 2.2
C/C(S)=C/CBr.N=C1NNCO1 → C/C([S-])=C/CBr.[NH2+]=C1NNCO1: -7.0 ± 0.8, 9.2 ± 0.8
O=C(O)C[SiH3].[CH2-][S+](C)C → C[S+](C)C.[O-]/C(O)=C\[SiH3]: -0.5 ± 0.6, 18.7 ± 0.7
C1=CNC=NC1.N=C=C=O → C1=C[N-]C=NC1.[NH2+]=C=C=O: +14.2 ± 2.2, 22.6 ± 2.3
C/C=N/SC.N=CC(=O)F → CC#[N+]SC.N/C=C(\[O-])F: +39.7 ± 2.1, 43.0 ± 2.1